Substituent effects on [R]CC(C)OC(C)=O (loss of acetic acid), computed (gas phase, electronic energies; products apart; lowest routes found; from a machine-learned potential)

R = silyl: CC(=O)OC(C)C[SiH3] → C/C=C/[SiH3].CC(=O)O

| R | barrier (kJ/mol) | reaction energy (kJ/mol) |
|---|---|---|
| chloro | 220 ± 2 | 71 ± 2 |
| 2-hydroxyethyl | 213 ± 2 | 63 ± 2 |
| ethyl | 213 ± 2 | 71 ± 2 |
| trifluoromethoxy | 227 ± 4 | 70 ± 4 |
| difluoromethyl | 208 ± 3 | 69 ± 3 |
| trifluoromethyl | 202 ± 3 | 73 ± 3 |
| 4-fluorophenyl | 211 ± 4 | 63 ± 4 |
| aminomethyl | 213 ± 3 | 69 ± 3 |
| mercapto | 205 ± 2 | 68 ± 2 |
| hydroxymethyl | 222 ± 2 | 71 ± 2 |
| cyclobutyl | 215 ± 2 | 70 ± 2 |
| fluoromethyl | 209 ± 3 | 74 ± 3 |
| silyl | 192 ± 2 | 67 ± 2 |
| cyanomethyl | 225 ± 3 | 73 ± 3 |
| acetyl | 178 ± 2 | 61 ± 2 |
| allyl | 226 ± 2 | 71 ± 2 |
| phenoxy | 226 ± 2 | 67 ± 2 |
| methylthio | 208 ± 3 | 66 ± 3 |
| fluoro | 230 ± 2 | 68 ± 2 |
| dimethylamino | 226 ± 3 | 53 ± 3 |